Calculated reactions (gas phase, no zero-point energy; relative to separate molecules; closed-shell steps only)

# C=C(C)/C(C)=N/NS
→ C=C(C)/C(C)=[NH+]/N[S-]: Ea = 33.7 ± 0.6 kcal/mol  ([1,3] hydrogen shift)

* * *

# CN(C)CC(=O)CN[N+](=O)[O-]
→ CN(C)CC(=O)C/N=[N+](\[O-])O: Ea = 43.4 ± 0.8 kcal/mol  ([1,3] hydrogen shift)
→ CN(C)CC(=O)C=N.O=NO: Ea = 49.7 ± 0.8 kcal/mol
→ C=N.CN(C)CC(=O)ON=O: Ea = 62.7 ± 0.8 kcal/mol
→ CN(C)COC(=O)CNN=O: Ea = 64.4 ± 2.2 kcal/mol
→ C=N.CN(C)CC(=O)[N+](=O)[O-]: Ea = 74.2 ± 2.1 kcal/mol
→ CN(C)CC(=O)CO[N+](=N)[O-]: Ea = 77.5 ± 0.8 kcal/mol  ([1,3] shift of a group)

* * *

# C[C@H]1C(F)=C(ON)[C@H]2C[C@@H]12
→ C[C@@H]1[C@@H]2CC=C(ON)[C@@]21F: Ea = 44.9 ± 2.1 kcal/mol  ([1,3] shift of a group)
→ C=C/C=C(ON)\C(F)=C/C: Ea = 51.7 ± 2.1 kcal/mol
→ CC1=C(F)C(ON)=CCC1: Ea = 56.4 ± 0.7 kcal/mol
→ CC1=CCC=C(ON)C1F: Ea = 60.6 ± 0.7 kcal/mol
→ C[C@@H]1C=CC=C(ON)[C@H]1F: Ea = 64.4 ± 0.7 kcal/mol
→ C=C1C=C(ON)[C@H](F)[C@@H]1C: Ea = 80.1 ± 2.2 kcal/mol

* * *

# CN1CC(=O)O1.FC1=C(Br)CO1
→ CN1CC(=O)[C@]2(Br)CO[C@]2(F)O1: Ea = 31.6 ± 0.8 kcal/mol
→ CN1C=C(O[C@]2(F)OC[C@H]2Br)O1: Ea = 42.3 ± 0.9 kcal/mol  (addition)

* * *

# CC#CSC(C)=O
→ C=C=O.CC=C=S: Ea = 54.1 ± 0.5 kcal/mol  (loss of ketene)
→ CC#COC(C)=S: Ea = 61.0 ± 0.5 kcal/mol  ([1,3] shift of a group)
→ C=C(O)SC#CC: Ea = 71.4 ± 0.5 kcal/mol  ([1,3] hydrogen shift)

* * *

# CC(C)CC(=O)CC(=O)N=[N+]=[N-]
→ CC(C)CC(=O)CN=C=O.N#N: Ea = 27.9 ± 0.9 kcal/mol  (loss of nitrogen)
→ CC(C)CC(=O)/C=C(/O)N=[N+]=[N-]: Ea = 61.5 ± 0.9 kcal/mol  ([1,3] hydrogen shift)

* * *

# CS(=O)(=O)CC(=O)Cc1ccc(F)cc1
→ CS(=O)(=O)[C@H]1C(=O)CC2=CCC(F)=C[C@H]21: Ea = 92.9 ± 1.1 kcal/mol

* * *

# O=C(F)N1CS1.O=C1SC1Br
→ O=C(F)N1CSSC(Br)C1=O: Ea = 25.0 ± 0.9 kcal/mol

* * *

# C/C=C(/C)C(ON)C(C)=O
→ C/C=C(C)\C=C(/C)O.N=O: Ea = 47.5 ± 0.7 kcal/mol
→ C/C=C(/C)C(=O)C(C)=O.N: Ea = 57.6 ± 0.7 kcal/mol  (loss of ammonia)
→ CC1=C(ON)[C@H](C)O[C@H]1C: Ea = 66.8 ± 0.7 kcal/mol
→ C=C1[C@H](ON)[C@@H](C)O[C@H]1C: Ea = 78.0 ± 2.1 kcal/mol

* * *

# CC(CF)CCS
→ C=C(C)CCS.F: Ea = 64.1 ± 0.5 kcal/mol  (loss of hydrogen fluoride)
→ C=CC(C)CF.S: Ea = 70.5 ± 0.6 kcal/mol  (loss of hydrogen sulfide)
→ C=S.CC(C)CF: Ea = 84.9 ± 0.5 kcal/mol
→ CC(CF)CC=S.[H][H]: Ea = 86.4 ± 0.5 kcal/mol  (loss of hydrogen)
→ CC(F)CCCS: Ea = 90.1 ± 0.5 kcal/mol

* * *

# COC(=O)CC(=O)C[SiH3]
→ COC1CC(=O)C[SiH2]O1: Ea = 43.1 ± 0.6 kcal/mol
→ COC(=O)/C=C(/O)C[SiH3]: Ea = 58.3 ± 0.6 kcal/mol  ([1,3] hydrogen shift)
→ COC(=O)/C=C(\O)C[SiH3]: Ea = 63.4 ± 0.6 kcal/mol

* * *

# CCCC(=O)CCC#N
→ C=C.C=C(O)CCC#N: Ea = 65.9 ± 0.6 kcal/mol  (loss of ethylene)
→ CCC/C(O)=C\CC#N: Ea = 68.6 ± 0.7 kcal/mol  ([1,3] hydrogen shift)
→ CC/C=C(/O)CCC#N: Ea = 71.3 ± 0.7 kcal/mol  ([1,3] hydrogen shift)
→ CC/C=C1/CCC(=N)O1: Ea = 80.6 ± 0.6 kcal/mol
→ CCC#N.CCC=C=O: Ea = 91.8 ± 0.6 kcal/mol
→ CCCC(=O)CC=C=N: Ea = 93.7 ± 0.6 kcal/mol